Calculated reaction path (gas phase, no zero-point energy; machine-learned potential, ±0.6 kcal/mol)

CCCOC(=S)CCl → C=CC.O=C(S)CCl (loss of propene)

Start (Å)
C -1.0 -1.8 1.0
C -0.7 -1.5 -0.5
C 0.6 -0.9 -0.7
O 0.8 0.3 0.0
C 0.4 1.5 -0.6
S -0.2 1.7 -2.0
C 0.6 2.6 0.4
Cl 2.3 2.7 1.1
H -1.0 -0.9 1.6
H -2.0 -2.2 1.1
H -0.3 -2.5 1.4
H -0.8 -2.4 -1.1
H -1.5 -0.8 -0.9
H 1.4 -1.5 -0.2
H 0.9 -0.7 -1.7
H -0.1 2.6 1.2
H 0.5 3.6 -0.2

Saddle point (Å), 45.2 kcal/mol above the start
C -1.1 -1.7 0.8
C -0.4 -1.5 -0.5
C 1.0 -1.3 -0.5
O 1.3 0.7 -0.6
C 0.4 1.5 -0.5
S -1.1 1.3 -1.4
C 0.4 2.6 0.4
Cl 1.9 2.7 1.4
H -0.7 -1.0 1.5
H -2.2 -1.5 0.6
H -1.0 -2.7 1.1
H -0.7 -2.1 -1.4
H -0.8 -0.4 -1.0
H 1.5 -1.2 0.4
H 1.6 -1.5 -1.4
H -0.4 2.6 1.1
H 0.3 3.6 -0.1

Product (Å), 10.7 kcal/mol from the start
C -0.8 -2.1 0.5
C -0.3 -2.3 -0.9
C 0.8 -1.8 -1.4
O 1.2 1.0 0.6
C 0.3 1.8 0.4
S -0.9 1.5 -0.9
C 0.2 3.1 1.0
Cl 1.5 3.5 2.1
H -0.0 -1.4 1.0
H -1.7 -1.6 0.5
H -0.9 -3.0 1.0
H -1.0 -2.9 -1.5
H -0.5 0.3 -1.2
H 1.5 -1.2 -0.9
H 1.1 -2.1 -2.5
H -0.7 3.1 1.6
H 0.1 3.9 0.3

Changing bonds at start, saddle and product (Å; atoms numbered as listed): C2–H13 1.09, 1.24, 2.63; C3–O4 1.44, 2.06, 3.52; S6–H13 3.00, 1.79, 1.34


C[C@H]1O[C@@](C)(N=O)[C@H]1O → C/C(=N\O)OC(C)C=O

Start (Å)
C -0.0 0.5 -2.2
C -0.8 -0.1 -1.1
O -0.1 -1.3 -0.6
C 0.2 -0.6 0.6
C -0.1 -1.4 1.9
N 1.7 -0.3 0.6
O 2.0 0.5 1.5
C -0.7 0.6 0.3
O -0.1 1.9 0.2
H 0.0 -0.2 -3.1
H -0.5 1.5 -2.5
H 1.0 0.8 -1.9
H -1.8 -0.4 -1.4
H 0.5 -2.4 1.8
H 0.2 -0.9 2.8
H -1.1 -1.7 1.9
H -1.6 0.6 0.8
H 0.2 2.1 1.1

Saddle point (Å), 29.3 kcal/mol above the start
C 0.1 0.5 -2.2
C -0.7 -0.1 -1.1
O -0.2 -1.3 -0.6
C 0.3 -0.8 0.6
C -0.1 -1.4 1.9
N 1.4 -0.1 0.4
O 1.6 0.8 1.4
C -0.8 0.7 0.2
O -0.3 1.8 0.4
H 0.3 -0.2 -3.0
H -0.3 1.4 -2.6
H 1.1 0.8 -1.8
H -1.7 -0.3 -1.5
H 0.3 -2.4 1.9
H 0.3 -0.8 2.7
H -1.2 -1.5 2.0
H -1.7 0.4 0.8
H 0.7 1.6 1.0

Product (Å), -27.0 kcal/mol from the start
C 0.1 0.4 -2.0
C -1.0 0.1 -1.1
O -0.8 -0.9 -0.1
C 0.2 -0.7 0.8
C 0.4 -1.9 1.7
N 0.7 0.5 0.9
O 1.6 0.5 2.0
C -1.5 1.4 -0.3
O -1.4 2.5 -0.9
H 0.4 -0.6 -2.6
H -0.2 1.1 -2.8
H 1.0 0.8 -1.5
H -1.9 -0.2 -1.6
H 0.9 -2.7 1.0
H 1.1 -1.6 2.5
H -0.5 -2.3 2.1
H -1.9 1.2 0.6
H 1.9 1.5 1.9

Bond lengths, start to saddle to product (Å; atoms in order): C4–C8 1.55, 1.89, 2.91; O9–H18 0.96, 1.19, 4.47; O7–H18 2.40, 1.22, 0.96